Calculated relative energies of isomers, eV (gas phase, electronic energies; best shapes found; ±0.02 eV)

| isomer | energy |
|---|---|
| N#CC(=O)SC1COC1 | 0.00 |
| C1=NOCC2COC=1S2 | 3.38 |
| O=NC#CSC1COC1 | 3.85 |
| ON=C=[C-][S+]=C1COC1 | 4.78 |

---

| isomer | energy |
|---|---|
| CC1CC=C(SN)C1 | 0.00 |
| C=CC/C=C(\C)SN | 0.84 |
| C=CC(C)(C=C)SN | 0.91 |
| C=C(SN)[C@H]1C[C@H]1C | 1.03 |
| C[C@]1(SN)C[C@@H]2C[C@@H]21 | 1.30 |